Calculated barriers for different R in [R]C=CC=C with hydrogen bromide (addition) (gas phase, no zero-point energy; relative to separate molecules; lowest routes found; machine-learned potential)

R = 4-methoxyphenyl: Br.C=C/C=C/c1ccc(OC)cc1 → C=CC(Br)Cc1ccc(OC)cc1

barrier, kcal/mol
Br.C=C/C=C/COC → C=CC(Br)CCOC: 30.2 ± 0.7
Br.C=CC=C → C=CC(C)Br: 30.2 ± 0.5
Br.C=C/C=C/C(C)C → C=CC(Br)CC(C)C: 31.2 ± 0.6
Br.C=C/C=C/CO → C=CC(Br)CCO: 32.5 ± 0.6
Br.C=C/C=C/CF → C=CC(Br)CCF: 33.8 ± 0.6
Br.C=C/C=C/c1ccc(F)cc1 → C=CC(Br)Cc1ccc(F)cc1: 34.7 ± 0.8
Br.C=C/C=C/c1ccc(OC)cc1 → C=CC(Br)Cc1ccc(OC)cc1: 35.4 ± 0.9